Computed reactions, easiest found (gas phase, no zero-point energy; products apart; closed-shell steps only)

From N#Cc1ccc(CN=C=N)cc1
1. N#CC1=CCC2(C=C1)CN2C#N; activation energy 2.44 ± 0.04 eV, reaction energy 1.74 ± 0.04 eV

From N=C=NCCC(=O)O
1. N=C1NCCC(=O)O1; activation energy 1.92 ± 0.02 eV, reaction energy -0.35 ± 0.02 eV
2. N#CNCCC(=O)O; activation energy 2.27 ± 0.03 eV, reaction energy -0.22 ± 0.02 eV
3. C=CC(=O)O.N=C=N; activation energy 2.74 ± 0.02 eV, reaction energy 0.81 ± 0.02 eV
4. N=C=NCC=C(O)O; activation energy 3.24 ± 0.02 eV, reaction energy 1.06 ± 0.02 eV  ([1,3] hydrogen shift)
5. N=C1N=CCC(O)O1; activation energy 3.44 ± 0.02 eV, reaction energy 0.58 ± 0.02 eV
6. CCN=C=N.O=C=O; activation energy 3.45 ± 0.02 eV, reaction energy -0.19 ± 0.02 eV  (loss of carbon dioxide)

From N=C=NCCCl
1. C=CCl.N#CN; activation energy 2.34 ± 0.02 eV, reaction energy 0.69 ± 0.02 eV
2. C=CN=C=N.Cl; activation energy 2.77 ± 0.02 eV, reaction energy 0.72 ± 0.02 eV  (loss of hydrogen chloride)
3. N#CNCCCl; activation energy 3.26 ± 0.02 eV, reaction energy -0.18 ± 0.02 eV
4. C=CCl.N=C=N; activation energy 3.45 ± 0.02 eV, reaction energy 0.84 ± 0.02 eV
5. N=C/N=C/CCl; activation energy 3.46 ± 0.02 eV, reaction energy 0.25 ± 0.02 eV  ([1,3] hydrogen shift)
6. N#C/N=C/CCl.[H][H]; activation energy 3.50 ± 0.02 eV, reaction energy 1.35 ± 0.02 eV  (loss of hydrogen)
7. NC1=NC1CCl; activation energy 4.02 ± 0.02 eV, reaction energy 0.80 ± 0.02 eV
8. C=NC#N.CCl; activation energy 4.07 ± 0.02 eV, reaction energy 0.95 ± 0.02 eV  (loss of chloromethane)
9. CC(Cl)N=C=N; activation energy 4.40 ± 0.02 eV, reaction energy -0.11 ± 0.02 eV

From N=C=NCC(N)=O
1. N=C=NCC(=N)O; activation energy 2.13 ± 0.02 eV, reaction energy 0.53 ± 0.02 eV  ([1,3] hydrogen shift)
2. NC1=NCC(=O)N1; activation energy 2.21 ± 0.02 eV, reaction energy -0.78 ± 0.02 eV
3. N=C1NCC(=O)N1; activation energy 2.53 ± 0.02 eV, reaction energy -0.77 ± 0.02 eV
4. N=C=N/C=C(/N)O; activation energy 3.17 ± 0.02 eV, reaction energy 0.82 ± 0.02 eV  ([1,3] hydrogen shift)
5. C=NC=N.N=C=O; activation energy 3.56 ± 0.02 eV, reaction energy 1.06 ± 0.02 eV  (loss of isocyanic acid)
6. CN=C=N.N=C=O; activation energy 3.81 ± 0.02 eV, reaction energy 0.75 ± 0.02 eV  (loss of isocyanic acid)